[1,4] hydrogen shift: 12 computed examples (electronic energies, gas phase; closed-shell steps only; machine-learned potential)

(reaction energy, barrier; kJ/mol)
- CN(N)C(=O)CO → C/[N+]([NH-])=C(/O)CO: 139 ± 2, 146 ± 2
- C=C(CC(=S)OC)OS → COC(=S)C/C(C)=[O+]/[S-]: 45 ± 3, 162 ± 3
- C=NCSC=C=O → C=N/C=[S+]\C=C\[O-]: 92 ± 2, 204 ± 2
- C=C=C=NCC1CCCO1 → C=C[C]/N=C\C1CCCO1: 28 ± 3, 224 ± 3
- CC(C)[SiH2]C(C)C=O → CC(C)[SiH-]C(C)C=[OH+]: 187 ± 2, 239 ± 2
- C=C(OC)C1=CCC1 → C=[O+][C-](C)C1=CCC1: 174 ± 1, 246 ± 1
- C=C(C)C(O)C(=O)SC → C=C(C)C([O-])C(=O)[SH+]C: 246 ± 3, 254 ± 3
- C/C=N\OC(N)(CN)COC → C=C[N-][OH+]C(N)(CN)COC: 233 ± 3, 264 ± 3
- C#CC(=C=C)NC → C#C[C-](C=C)[NH+]=C: 9 ± 2, 283 ± 9
- CP1ON=C(C#N)C1(Cl)Br → C=[P+]1O[N-][C@H](C#N)[C@]1(Cl)Br: 281 ± 9, 295 ± 9
- COCN(C)C#[NH+] → C=[O+]C[NH+](C)[C-]=N: 304 ± 9, 319 ± 9
- C/C=C1\NCCC1(C)C(C)=N → CCC1=[NH+][CH-]CC1(C)C(C)=N: 143 ± 3, 346 ± 3